Calculated reactions (electronic energies, gas phase; relative to separate molecules; ±0.6 kcal/mol)

reaction, barrier (kcal/mol)
C=P.CCC(=O)O>>CCC(=O)OPC,13.1
C=P.CCC(=O)O>>CCC(=O)OCP,28.1
C=P.CCC(=O)O>>C/C=C(\O)OPC,29.4
C=P.CCC(=O)O>>CCC1(O)CPO1,36.0
C=P.CCC(=O)O>>C/C=C(/O)OCP,42.1
C=P.CCC(=O)O>>C/C=C(\O)OCP,42.2
BC.CC#CCC(=O)O>>CB/C(=C/C)CC(=O)O,-2.8
C=C/C=C\OC.CS(=O)CC(=O)O>>CO/C=C\CCOC(=O)CS(C)=O,42.9
C=C/C=C\OC.CS(=O)CC(=O)O>>C=CC(COC)O/C(O)=C\S(C)=O,52.6
C=C/C=C\OC.CS(=O)CC(=O)O>>C=CCC(OC)O[S+]([CH2-])CC(=O)O,60.5
C=C/C=C\OC.CS(=O)CC(=O)O>>C=C=CC(OC)C(O)(O)CS(C)=O,66.2
CNC.O=C(O)CS>>CN(C)C(O)(O)CS,30.4
CNC.O=C(O)CS>>C=S.CNC.O=CO,56.1